Lowest calculated barriers found (electronic energies, gas phase; reactants and products apart; from a machine-learned potential)

# CO/C(C)=N/C(O)P(C)S
1. COC(C)=N.CP(S)C=O; barrier 41.4 ± 0.7 kcal/mol   energy change +13.0 ± 0.7 kcal/mol
2. C=PS.COC(C)/N=C\O; barrier 55.6 ± 0.7 kcal/mol   energy change +28.3 ± 0.7 kcal/mol
3. C=C(/N=C/P(C)S)OC.O; barrier 56.1 ± 0.7 kcal/mol   energy change +22.9 ± 0.7 kcal/mol
4. C=PC(O)/N=C(\C)OC.S; barrier 70.5 ± 0.7 kcal/mol   energy change +42.6 ± 0.7 kcal/mol

# C=C(N)SC.N=C(O)C(N)=O
1. CSC(=N)CC(N)(O)C(=N)O; barrier 20.3 ± 0.8 kcal/mol   energy change -7.2 ± 0.8 kcal/mol
2. CSC(N)COC(=N)C(=N)O; barrier 57.3 ± 0.8 kcal/mol   energy change +3.1 ± 0.8 kcal/mol

# CNCSC.S=C1CCO1
1. CSCN(C)C(=S)CCO; barrier 28.9 ± 0.7 kcal/mol   energy change -32.6 ± 0.7 kcal/mol
2. CCOC(=S)N(C)CSC; barrier 54.6 ± 0.7 kcal/mol   energy change -37.4 ± 0.7 kcal/mol

# N[C@]12C[C@H](ON1)P2
1. N/C(CC=P)=[NH+]/[O-]; barrier 22.3 ± 0.5 kcal/mol   energy change -0.1 ± 0.5 kcal/mol
2. NC1=NOC(P)C1; barrier 33.3 ± 0.6 kcal/mol   energy change -23.3 ± 0.5 kcal/mol
3. C=CP/C(N)=[NH+]\[O-]; barrier 42.2 ± 0.6 kcal/mol   energy change +0.1 ± 0.5 kcal/mol
4. NOC1CC(N)=P1; barrier 45.4 ± 0.5 kcal/mol   energy change -4.6 ± 0.5 kcal/mol
5. NC1(NO)CC=P1; barrier 51.3 ± 0.5 kcal/mol   energy change -0.7 ± 0.5 kcal/mol
6. C=CONC(N)=P; barrier 51.4 ± 0.6 kcal/mol   energy change +1.5 ± 0.5 kcal/mol

# CC#CC#CN.SCNOCS
1. CC=C=C=C(N)SCONCS; barrier 38.0 ± 0.8 kcal/mol   energy change -27.5 ± 0.8 kcal/mol
2. CC=C=C=C(N)SCNOCS; barrier 39.2 ± 0.8 kcal/mol   energy change -28.4 ± 0.8 kcal/mol
3. CC(C#C[C]N)SCNOCS; barrier 39.4 ± 2.2 kcal/mol   energy change -3.5 ± 0.9 kcal/mol
4. CC#C/C=C(\N)SCONCS; barrier 43.4 ± 0.8 kcal/mol   energy change -41.7 ± 0.8 kcal/mol
5. CC(C#C[C]N)SCONCS; barrier 45.2 ± 2.2 kcal/mol   energy change -3.0 ± 0.9 kcal/mol

# C=C1CCC(N)OC1=S
1. C=C(CCC=N)C(=O)S; barrier 24.4 ± 0.6 kcal/mol   energy change +5.2 ± 0.6 kcal/mol
2. C=C(C=S)CCC(N)=O; barrier 58.3 ± 0.6 kcal/mol   energy change -7.0 ± 0.6 kcal/mol
3. C=C1CC=COC1=S.N; barrier 76.0 ± 0.6 kcal/mol   energy change +20.8 ± 0.6 kcal/mol